Calculated reactions, lowest barriers found (gas phase, electronic energies; reactants and products apart; closed-shell steps only)

C=NC(O)(CN)C(=O)/N=C\C
1. CC(C/N=C(\O)CN)N=C=O; reaction energy -26.3 ± 0.8 kcal/mol, barrier 32.0 ± 0.8 kcal/mol  ([3,3] sigmatropic shift)
2. C=C/N=C(\O)C(O)(CN)N=C; reaction energy 9.2 ± 0.8 kcal/mol, barrier 35.2 ± 0.8 kcal/mol  ([1,5] hydrogen shift)
3. C/C=N\C(=O)/C(O)=N/C.C=N; reaction energy 22.4 ± 0.8 kcal/mol, barrier 43.5 ± 0.8 kcal/mol
4. C=NC(=O)CN.CCN=C=O; reaction energy -0.2 ± 0.8 kcal/mol, barrier 49.9 ± 0.8 kcal/mol
CC1(F)CN=CN1C(N)=S
1. CC1(F)CN=CN1C(=N)S; reaction energy 15.2 ± 0.7 kcal/mol, barrier 39.8 ± 0.7 kcal/mol  ([1,3] hydrogen shift)
2. CC1(F)CN=C[NH+]1C(=N)[S-]; reaction energy 36.2 ± 0.7 kcal/mol, barrier 54.1 ± 0.7 kcal/mol  ([1,3] hydrogen shift)
3. Cc1cncn1C(N)=S.F; reaction energy 5.7 ± 0.7 kcal/mol, barrier 54.4 ± 0.7 kcal/mol  (loss of hydrogen fluoride)
4. CC1(F)CNC=N1.N=C=S; reaction energy 21.4 ± 0.7 kcal/mol, barrier 66.4 ± 0.7 kcal/mol
5. C[C@]1(F)C=N[C@@H]2N1[C@]2(N)S; reaction energy 44.7 ± 0.7 kcal/mol, barrier 78.3 ± 0.8 kcal/mol
6. CC(F)/C=N\C=N\C(N)=S; reaction energy 24.2 ± 0.7 kcal/mol, barrier 80.5 ± 0.7 kcal/mol
C[Si](C)(C)CO.O=COC(=O)F
1. C[Si](C)(C)COC(O)OC(=O)F; reaction energy -17.2 ± 0.8 kcal/mol, barrier 31.8 ± 0.9 kcal/mol  (addition)
C=C1OC[C@H]([C@@H](C)F)C(=C)S1
1. C=C(SC(C)=O)C(=C)C(C)F; reaction energy -9.0 ± 0.8 kcal/mol, barrier 56.8 ± 0.8 kcal/mol
CCC/C(CBr)=C(/C)C#N
1. [C-]#[N+]/C(C)=C(/CBr)CCC; reaction energy 21.6 ± 0.7 kcal/mol, barrier 57.5 ± 0.7 kcal/mol  ([1,2] shift of a group)
2. C=C.C=C(CBr)C(C)C#N; reaction energy 30.3 ± 0.7 kcal/mol, barrier 59.2 ± 0.7 kcal/mol  (loss of ethylene)
3. CC/C=C(/CBr)C(C)=C=N; reaction energy 26.2 ± 0.7 kcal/mol, barrier 69.0 ± 0.7 kcal/mol  ([1,5] hydrogen shift)
4. CC(=C=N)[C@]1(CBr)C[C@H]1C; reaction energy 33.0 ± 0.7 kcal/mol, barrier 87.0 ± 2.1 kcal/mol
5. CC1=C(CBr)CC(C)N[C]1; reaction energy 34.2 ± 0.7 kcal/mol, barrier 94.1 ± 0.8 kcal/mol
C=CC1NC1=C.FC#CC(F)Cl
1. C=C[C@H]1N=C1C/C(=C/F)[C@@H](F)Cl; reaction energy -63.9 ± 0.8 kcal/mol, barrier 24.1 ± 0.8 kcal/mol  (addition)
2. C=C[C@H]1N=C1C/C(=C/F)[C@H](F)Cl; reaction energy -64.0 ± 0.8 kcal/mol, barrier 26.4 ± 0.8 kcal/mol  (addition)
3. C=C1N/C1=C/C/C(F)=C/C(F)Cl; reaction energy -54.4 ± 0.8 kcal/mol, barrier 32.3 ± 0.8 kcal/mol  (addition)